Easiest reactions found, calculated (gas phase, no zero-point energy; products apart; ±0.6 kcal/mol)

From NC(=O)/C(=C\F)CO
1. N=C(O)/C(=C\F)CO; activation energy 46 kcal/mol; ΔE +15 kcal/mol  ([1,3] hydrogen shift)
2. NC1(O)OC/C1=C/F; activation energy 55 kcal/mol; ΔE +33 kcal/mol
3. N/C(O)=C1/COC1F; activation energy 76 kcal/mol; ΔE +30 kcal/mol
4. NC(=O)C1(CF)CO1; activation energy 81 kcal/mol; ΔE +12 kcal/mol
5. N=C=O.OC/C=C/F; activation energy 82 kcal/mol; ΔE +21 kcal/mol  (loss of isocyanic acid)
6. NC(=O)[C@H]1[C@@H](O)[C@@H]1F; activation energy 84 kcal/mol; ΔE +8 kcal/mol